Calculated reactions, lowest barriers found (electronic energies, gas phase; reactants and products apart; closed-shell steps only; ±3 kJ/mol)

C1=NPCO1.CCNC(F)=S
* CCNC(F)(S)P1COC=N1, barrier 233 kJ/mol   ΔE = -31 kJ/mol  (addition)
* CC/N=C(/F)SN1COCP1, barrier 273 kJ/mol   ΔE = 62 kJ/mol  (addition)

CCC(=O)C(Br)N(O)CC
* CCC(=O)C(O)N(Br)CC, barrier 200 kJ/mol   ΔE = -32 kJ/mol
* C/C=N/C(Br)C(=O)CC.O, barrier 270 kJ/mol   ΔE = -91 kJ/mol  (loss of water)
* C/C=C(\O)C(Br)N(O)CC, barrier 330 kJ/mol   ΔE = 44 kJ/mol  ([1,3] hydrogen shift)